Reactions found by calculation (electronic energies, gas phase; products apart; closed-shell steps only)

reactant: C/C=C1/NN[NH:1][CH:2]1[OH:3]
product: C/C=C(/NN[NH2:1])[CH:2]=[O:3]
bonds: broken N1–C2, O3–H4; formed N1–H4
barrier: 45.8 ± 0.6 kcal/mol
reaction energy: 7.5 ± 0.6 kcal/mol

reactant: C/C=C1/NN[NH:1][CH:2]1[OH:3]
product: C/C=C1/NN[N:1]=[CH:2]1.[OH2:3]
bonds: broken N1–H4, C2–O3; formed O3–H4
barrier: 59.4 ± 0.6 kcal/mol
reaction energy: -0.2 ± 0.6 kcal/mol

reactant: C/C=C1\C(O)[NH:3][NH:2][NH:1]1
product: C/C=C(\C(O)[NH2:3])[N:1]=[NH:2]
bonds: broken N1–H4, N2–N3; formed N3–H4
barrier: 60.2 ± 2.1 kcal/mol
reaction energy: -10.6 ± 0.6 kcal/mol

reactant: C(=C1\NNN[CH:2]1[OH:3])/[CH3:1]
product: C(C1=[CH:2]NNN1)=[CH2:1].[OH2:3]
bonds: broken C1–H4, C2–O3; formed O3–H4
barrier: 71.1 ± 0.6 kcal/mol
reaction energy: 13.4 ± 0.6 kcal/mol